Isomers by computed energy, eV (gas phase, electronic energies; best shapes found; ±0.03 eV)

COC1CCN(C#N)C1  0.00
C=C(CCNC#N)OC  0.24
C=C(CCN=C=N)OC  0.48